Computed reactions, easiest found (electronic energies, gas phase; reactants and products apart; closed-shell steps only; ±0.5 kcal/mol)

Start: C#CC/N=C\CO

| product | barrier (kcal/mol) | reaction energy (kcal/mol) |
|---|---|---|
| C#C/C=N\C=C.O | 62.0 | 3.4 |
| C#CCNC1CO1 | 71.4 | 9.6 |
| C1=COCC=NC1 | 79.3 | -26.1 |


Start: CC1CC(=S)N1.NC(=O)P1CC1

| product | barrier (kcal/mol) | reaction energy (kcal/mol) |
|---|---|---|
| CC(N)CC(=S)NC(=O)P1CC1 | 52.4 | -15.8 |